Calculated reaction path (electronic energies, gas phase; ±0.6 kcal/mol)

CC/C=C\C(C)(F)OC → C=O.CCC/C=C(/C)F (loss of formaldehyde)

Start (Å)
C 0.128 1.813 -2.321
C 0.469 0.375 -1.925
C 1.252 0.357 -0.648
C 0.981 -0.208 0.530
C -0.183 -1.055 0.973
C 0.270 -2.336 1.629
F -0.973 -1.408 -0.121
O -0.987 -0.395 1.892
C -1.558 0.821 1.427
H 1.030 2.419 -2.410
H -0.512 2.276 -1.570
H -0.394 1.841 -3.275
H -0.432 -0.220 -1.847
H 1.087 -0.069 -2.711
H 2.177 0.927 -0.692
H 1.686 -0.050 1.339
H 0.891 -2.902 0.939
H 0.841 -2.109 2.527
H -0.606 -2.920 1.900
H -2.122 1.223 2.262
H -2.228 0.639 0.588
H -0.787 1.531 1.130

Saddle point (Å), 52 kcal/mol above the start
C -0.217 2.064 -2.100
C 0.206 0.659 -1.696
C 0.843 0.645 -0.320
C 1.151 -0.508 0.430
C 0.195 -1.480 0.668
C 0.363 -2.617 1.608
F -0.674 -1.775 -0.322
O -0.991 -0.423 1.708
C -1.287 0.719 1.179
H 0.634 2.745 -2.097
H -0.962 2.461 -1.410
H -0.649 2.071 -3.099
H -0.643 -0.020 -1.729
H 0.941 0.275 -2.407
H 1.557 1.457 -0.191
H 1.894 -0.418 1.211
H 0.756 -3.480 1.072
H 1.046 -2.345 2.407
H -0.604 -2.871 2.032
H -1.253 1.587 1.842
H -2.063 0.745 0.406
H -0.217 1.058 0.427

Product (Å), 12 kcal/mol from the start
C 0.760 2.120 -2.716
C 0.950 0.794 -1.996
C 0.368 0.823 -0.582
C 0.598 -0.457 0.157
C -0.339 -1.349 0.462
C -0.203 -2.641 1.176
F -1.629 -1.097 0.113
O -1.450 -0.690 3.671
C -1.576 0.352 3.076
H 1.269 2.927 -2.187
H -0.298 2.378 -2.773
H 1.152 2.084 -3.731
H 0.471 -0.010 -2.556
H 2.013 0.545 -1.942
H 0.827 1.647 -0.029
H 1.609 -0.709 0.448
H -0.573 -3.454 0.554
H 0.839 -2.826 1.422
H -0.788 -2.619 2.096
H -1.261 1.307 3.523
H -2.006 0.391 2.066
H -0.702 1.031 -0.638

Bond lengths, start to saddle to product (Å; atoms in order): C5–O8 1.39, 1.90, 3.46; C9–H22 1.09, 1.35, 3.88; C3–H22 2.95, 1.36, 1.09